Calculated reaction energies (gas phase, no zero-point energy; products apart; closed-shell steps only; ±0.03 eV)

{
  "reactant": "C/N=C1\\CCC1(O)SN",
  "reactions_ev": [
    {
      "product": "C/N=C1\\CCC1=O.NS",
      "reaction_energy": 0.84
    },
    {
      "product": "CC/C(=N\\C)C(=O)SN",
      "reaction_energy": -0.91
    }
  ]
}

---

{
  "reactant": "O=C1NOCSC1=S",
  "reactions_ev": [
    {
      "product": "OC1=NOCSC1=S",
      "reaction_energy": 0.11,
      "type": "[1,3] hydrogen shift"
    },
    {
      "product": "N=C(O)C(=S)SC=O",
      "reaction_energy": -1.33
    },
    {
      "product": "C=O.N=C=O.S=C=S",
      "reaction_energy": -1.33
    }
  ]
}

---

{
  "reactant": "OCC1CCCPC1",
  "reactions_ev": [
    {
      "product": "C=C1CCCPC1.O",
      "reaction_energy": 0.4,
      "type": "loss of water"
    },
    {
      "product": "C1CCPCC1.C=O",
      "reaction_energy": 0.86,
      "type": "loss of formaldehyde"
    },
    {
      "product": "C=PCCCCCO",
      "reaction_energy": 1.01
    },
    {
      "product": "OC1CCCPCC1",
      "reaction_energy": 0.17
    },
    {
      "product": "OC1CCCCPC1",
      "reaction_energy": 0.17
    }
  ]
}

---

{
  "reactant": "C/N=C(\\C)C(=O)CSN",
  "reactions_ev": [
    {
      "product": "C/[NH+]=C(C)/C([O-])=C\\SN",
      "reaction_energy": 0.92,
      "type": "[1,4] hydrogen shift"
    },
    {
      "product": "C/N=C(\\C)C(=O)C=S.N",
      "reaction_energy": 0.68,
      "type": "loss of ammonia"
    },
    {
      "product": "C/N=C(\\C)C1(O)CSN1",
      "reaction_energy": 0.52
    },
    {
      "product": "C=N/C(C)=C(/O)CSN",
      "reaction_energy": 0.29,
      "type": "[1,5] hydrogen shift"
    },
    {
      "product": "C=[N+]1[C-](C)C1(O)CSN",
      "reaction_energy": 2.77
    }
  ]
}